Isomers by computed energy, kcal/mol (electronic energies, gas phase; best shapes found; ±0.6 kcal/mol)

| isomer | energy |
|---|---|
| CC1=CCCC1(F)Cl | 0.0 |
| FC1(Cl)C=CCCC1 | 0.1 |
| FC1CC=C(Cl)CC1 | 0.1 |
| C[C@H]1C=CC[C@@]1(F)Cl | 4.4 |
| C=C1CCCC1(F)Cl | 6.2 |
| F[C@@]1(Cl)CC[C@@H]2C[C@@H]21 | 9.2 |
| F[C@@]1(Cl)C[C@@H]2CC[C@@H]21 | 30.5 |